Calculated reactions, lowest barriers found (gas phase, electronic energies; products apart; closed-shell steps only; ±0.9 kcal/mol)

From CSc1ccc(OS(=O)(=O)O)cc1

| product | barrier (kcal/mol) | reaction energy (kcal/mol) | kind |
|---|---|---|---|
| CSc1ccc(O)cc1.O=S(=O)=O | 37.8 | 22.9 |  |
| C/[S+]=C1\C=CC(OS(=O)(=O)[O-])=CC1 | 57.2 | 42.1 | hydrogen shift |
| CSC1=C[C@H]2OS(=O)(=O)O[C@@H]2C=C1 | 61.5 | 31.8 |  |

* * *

From CP(C)(=O)c1ccc(C#N)cc1

| product | barrier (kcal/mol) | reaction energy (kcal/mol) | kind |
|---|---|---|---|
| C=P(C)(O)c1ccc(C#N)cc1 | 58.0 | 35.9 | [1,3] hydrogen shift |